Calculated reaction energies (electronic energies, gas phase; products apart; ±0.02 eV)

reactant: C/[CH:1]=C\[CH:2](C)[NH:3][CH2:4]N
product: C[CH2:1]/C=[CH:2]/C.N[CH:4]=[NH:3]
bonds: broken C2–N3, C4–H5; formed C1–H5
reaction energy: 0.08 eV

reactant: C/C=C\C(C)[NH:1][CH2:2][NH2:3]
product: C/C=C\C(C)[NH2:1].[CH2:2]=[NH:3]
bonds: broken N1–C2, N3–H4; formed N1–H4
reaction energy: 0.82 eV

reactant: C/C=C\C(C)[NH:1][CH2:2][NH2:3]
product: C/C=C\C(C)[N:1]=[CH2:2].[NH3:3]
bonds: broken N1–H4, C2–N3; formed N3–H4
reaction energy: 0.55 eV

reactant: CC(NC[NH2:3])/[CH:2]=[CH:1]\C
product: C[C@@H]1NC[NH:3][C@H:2]1[CH2:1]C
bonds: broken N3–H4; formed C1–H4, C2–N3
reaction energy: -0.54 eV

reactant: NCN[CH:2](/C=C\[CH3:1])[CH3:3]
product: NCN/[CH:2]=C/C=[CH2:1].[CH4:3]
bonds: broken C1–H4, C2–C3; formed C3–H4
reaction energy: 0.56 eV